Computed reactions and their energies (gas phase, electronic energies; reactants and products apart; closed-shell steps only; ±0.5 kcal/mol)

NCC=C=S.S=C[C@]12C[C@H]1O2
  N/C=C/C(=S)[C@@H](S)[C@]12C[C@H]1O2   ΔE = -35.5 kcal/mol  (addition)

* * *

C/C(C=O)=C(\C)CSCO
  C/C(C=O)=C(\C)CS.C=O   ΔE = 20.5 kcal/mol  (loss of formaldehyde)
  C[C@H]1CSCO[C@@]1(C)C=O   ΔE = -6.3 kcal/mol

* * *

C=C(O)C1(Cl)CC1
  C=C(O)C(=C)CCl   ΔE = -9.4 kcal/mol
  CC(=O)C1(Cl)CC1   ΔE = -14.1 kcal/mol  ([1,3] hydrogen shift)
  C=C(O)C1=CC1.Cl   ΔE = 38.9 kcal/mol  (loss of hydrogen chloride)
  C=C/C(Cl)=C(\C)O   ΔE = -14.8 kcal/mol
  CCC1(Cl)CC1=O   ΔE = 7.0 kcal/mol
  OC1(Cl)CC12CC2   ΔE = 17.0 kcal/mol
  C=C=C(Cl)CCO   ΔE = 10.4 kcal/mol
  C#CC1(Cl)CC1.O   ΔE = 31.9 kcal/mol  (loss of water)